[1,5] hydrogen shift, calculated (gas phase, no zero-point energy; closed-shell steps only; machine-learned potential)

(reaction energy, barrier; kJ/mol)
C/N=C/N=C(\C)NC | C=C(/N=C\NC)NC | +48 ± 2 | 121 ± 2
NN1CCPC(=S)C1CO | [NH-]N1CCPC(=[SH+])C1CO | +137 ± 3 | 153 ± 9
C=C/C=C(\C)C(C)S | C=C(/C=C\C)C(C)S | +13 ± 2 | 172 ± 2
C=C/C(O)=C\C(C)OC | C/C=C(O)\C=C(\C)OC | -19 ± 2 | 174 ± 2
C#C/C(SC)=C(/C)N | C=C=C(SC)C(C)=N | -2 ± 2 | 188 ± 2
CC=C=C(/C=C\C)CO | CC#C/C(=C\CC)CO | -15 ± 2 | 204 ± 2
CC1CC=C1C(=O)N(C)O | CC1CC/C1=C(/[O-])[N+](C)=O | +124 ± 9 | 248 ± 9
C/C(C=S)=C(\N)SCO | C/C(=C\S)C(=N)SCO | +7 ± 3 | 257 ± 3
C1=C2CC=C2COC1 | C1=CC2=C(CC2)CO1 | -28 ± 1 | 289 ± 1
FC1=CC(=S)CC1 | FC1=CCC(S)=C1 | +35 ± 2 | 316 ± 2
C#CNC1=NCCC1=C | C#CNC1=C(C)CC=N1 | +3 ± 3 | 318 ± 3
C/C=C1\N=CCC1F | C=CC1=NCCC1F | +8 ± 2 | 334 ± 2
CNC(=C=C=O)C(N)CCl | CN/C(C#CO)=C(\N)CCl | +118 ± 3 | 357 ± 3